[1,3] hydrogen shift: 10 computed examples (electronic energies, gas phase; closed-shell steps only; machine-learned potential, ±0.6 kcal/mol)

reaction energy in kcal/mol
CNC(=S)B1C=C[SiH](C)N1C | C/N=C(/S)B1C=C[SiH](C)N1C | 14
C#CC[NH2+]C(C)=O | C#CC[NH2+]C(=C)O | 10
NCOC(=O)CC(=O)O | NCO/C(O)=C/C(=O)O | 9
C=NCCC(=C)O | C=NCCC(C)=O | -10
CCC/C(=N\S)C(N)F | CCC/C(NS)=C(/N)F | 9
[BH3-]O/C(C)=[O+]\CC(F)(F)F | BOC(C)OCC(F)(F)F | -24
C=C(S)[C@@H](C)C[C@H](C)F | CC(=S)[C@@H](C)C[C@H](C)F | -2
CC(=C=C1CN1)CC=O | CC(=C=C1CN1)/C=C/O | 4
C/N=C/C/C(C)=C(/Cl)Br | CN/C=C/C(C)=C(/Cl)Br | -2
CP(C)OC(=O)CC(=O)O | CP(C)OC(=O)C=C(O)O | 7